CSCS with 10 partners: lowest computed barriers found (gas phase, no zero-point energy; reactants and products apart; machine-learned potential)

| partner | products | barrier (kcal/mol) | reaction energy (kcal/mol) |
|---|---|---|---|
| pyridine | CSCSC1C=CC=CN1 | 29.1 ± 0.8 | 6.1 ± 0.7 |
| dimethylborane | CSC(S)B(C)C.[H][H] | 28.6 ± 0.5 | -2.6 ± 0.5 |
| 2-methoxybutadiene | CO/C(C)=C/CSCSC | 30.6 ± 0.7 | -20.3 ± 0.7 |
| hydrogen chloride | CS.SCCl | 48.2 ± 0.3 | 7.3 ± 0.4 |
| isoprene | C/C=C(\C)CSCSC | 49.4 ± 0.7 | -23.6 ± 0.6 |
| boron trifluoride | C[SH+]CS[B-](F)(F)F | 26.3 ± 0.6 | 13.5 ± 0.6 |
| hydroxyborane | CSC.OBS | 50.1 ± 0.4 | -29.2 ± 0.4 |
| formonitrile oxide | CSCS/C=N\O | 18.9 ± 0.5 | -32.8 ± 0.5 |
| diazomethane | CSCS[N+](C)=[N-] | 30.3 ± 0.5 | -2.8 ± 0.5 |
| silane | CSCS[SiH3].[H][H] | 49.4 ± 0.4 | -9.6 ± 0.3 |